Calculated relative energies of isomers, kJ/mol (electronic energies, gas phase; best shapes found; ±2 kJ/mol)

isomer,energy
O=CC1CCBN1O,0
O/C=C1\CCBN1O,33
O/C=C\CC/B=N/O,141